Easiest reactions found, calculated (electronic energies, gas phase; products apart; closed-shell steps only; from a machine-learned potential)

CCCC1COCO1

| product | barrier (kcal/mol) | reaction energy (kcal/mol) | kind |
|---|---|---|---|
| CC/C=C\COCO | 71.8 ± 0.3 | 10.7 ± 0.3 |  |
| CCC/C=C/OCO | 81.2 ± 0.3 | 7.8 ± 0.3 |  |
| C=C(CCC)OCO | 82.5 ± 0.3 | 3.6 ± 0.3 |  |
| CCCC(=O)COC | 84.4 ± 2.0 | 0.9 ± 0.3 |  |
| CCCCCOC=O | 85.9 ± 2.0 | -16.6 ± 0.3 |  |
| CCCC(C)OC=O | 86.1 ± 2.0 | -20.9 ± 0.3 |  |
| C=O.CC/C=C/CO | 93.5 ± 0.4 | 25.8 ± 0.3 | loss of formaldehyde |

C[C@H]1CC[C@](C)(C=N)C1

| product | barrier (kcal/mol) | reaction energy (kcal/mol) | kind |
|---|---|---|---|
| C=C(C)CC/C(C)=C\N | 62.2 ± 0.6 | 16.6 ± 0.6 |  |

C=C1CCN(OC)C1

| product | barrier (kcal/mol) | reaction energy (kcal/mol) | kind |
|---|---|---|---|
| C=C1C=NCC1.CO | 56.8 ± 0.6 | -24.1 ± 0.6 | loss of methanol |

CCOC1=C(O)CCCN1

| product | barrier (kcal/mol) | reaction energy (kcal/mol) | kind |
|---|---|---|---|
| C=C.O=C1NCCCC1O | 36.0 ± 0.7 | -7.4 ± 0.7 | loss of ethylene |
| C=C.C=C(O)C(=N)OCC | 59.6 ± 0.7 | 23.6 ± 0.7 | retro-[4+2] cycloaddition |
| CCO[C@]12NC[C@H]1C[C@H]2O | 85.9 ± 0.7 | 27.8 ± 0.7 |  |
| C=N/C(OCC)=C(/O)CC | 103.6 ± 0.8 | 11.8 ± 0.7 |  |

C[C@H]1CO[C@@H]2O[C@@H](O)[C@@H]21

| product | barrier (kcal/mol) | reaction energy (kcal/mol) | kind |
|---|---|---|---|
| C[C@H]1CO[C@H](O)[C@@H]1C=O | 46.4 ± 0.4 | -8.6 ± 0.4 |  |
| CC(/C=C/O)COC=O | 52.5 ± 0.4 | -5.4 ± 0.4 |  |

CC[C@H](O)[C@@](C)(N)C(C)=O

| product | barrier (kcal/mol) | reaction energy (kcal/mol) | kind |
|---|---|---|---|
| C/C(N)=C(/C)O.CCC=O | 40.3 ± 0.7 | 27.1 ± 0.7 |  |

CC(C)=C1CCNC1N

| product | barrier (kcal/mol) | reaction energy (kcal/mol) | kind |
|---|---|---|---|
| CC(C)=C(C=N)CCN | 54.7 ± 0.6 | 7.3 ± 0.7 |  |
| CC(C)=C1C=NCC1.N | 56.9 ± 0.7 | 5.2 ± 0.6 | loss of ammonia |
| CC(C)=CCC/N=C/N | 76.5 ± 0.7 | 3.3 ± 0.6 |  |
| C=NC(N)C(=C)C(C)C | 79.9 ± 2.1 | 17.4 ± 0.6 |  |
| CC(C)[C@]12CCN1[C@@H]2N | 93.3 ± 0.7 | 29.5 ± 0.6 |  |

CCNCC[C@H](C)[C@@H]1CS1

| product | barrier (kcal/mol) | reaction energy (kcal/mol) | kind |
|---|---|---|---|
| C=C(S)C(C)CCNCC | 62.2 ± 2.1 | 3.4 ± 0.7 |  |
| CCNC[C@@H]1SCC[C@H]1C | 75.6 ± 0.7 | -15.7 ± 0.7 |  |

CC(C)ON(C)N

| product | barrier (kcal/mol) | reaction energy (kcal/mol) | kind |
|---|---|---|---|
| CC(C)O.CN=N | 41.2 ± 0.5 | -12.8 ± 0.5 |  |
| C=NN.CC(C)O | 45.0 ± 0.5 | -15.0 ± 0.5 |  |
| CC(C)OCNN | 73.7 ± 0.5 | -21.9 ± 0.5 |  |

COC#CC[SiH](C)C

| product | barrier (kcal/mol) | reaction energy (kcal/mol) | kind |
|---|---|---|---|
| C=C=C(OC)[SiH](C)C | 47.2 ± 0.6 | -7.9 ± 0.6 | [1,3] shift of a group |
| CO[C]/C=C/[SiH](C)C | 73.2 ± 0.6 | 28.3 ± 0.6 | [1,2] hydrogen shift |

CC1=C/C(=C(\C)O)C1=S

| product | barrier (kcal/mol) | reaction energy (kcal/mol) | kind |
|---|---|---|---|
| CC(=O)C1=C(S)C(C)=C1 | 27.2 ± 0.6 | 25.9 ± 0.6 | [1,5] hydrogen shift |
| CC(=O)C1C=C(C)C1=S | 60.8 ± 0.6 | -5.9 ± 0.6 | [1,3] hydrogen shift |
| C=C=C/C(C=S)=C(\C)O | 66.4 ± 2.1 | 5.6 ± 0.6 |  |
| CC1=CC2=C1SC2(C)O | 68.0 ± 0.7 | 63.8 ± 0.6 | ring closure (ring of 4) |
| C.CC1=CC(=C=O)C1=S | 98.4 ± 0.7 | 25.0 ± 0.6 | loss of methane |

CN[C@](O)(SC)[C@H](C)O

| product | barrier (kcal/mol) | reaction energy (kcal/mol) | kind |
|---|---|---|---|
| CN.CSC(=O)C(C)O | 36.7 ± 0.6 | 1.1 ± 0.6 | loss of methylamine |
| CC=O.CNC(O)SC | 88.8 ± 0.7 | 15.4 ± 0.6 | loss of acetaldehyde |